Computed barriers and reaction energies (electronic energies, gas phase; reactants and products apart; closed-shell steps only; ±0.8 kcal/mol)

CS[C:1]1=[CH:2]CN1.NC(=O)C1C[PH:3]1>>CS[C@@H:1]1NC[C@H:2]1[P:3]1C[C@@H]1C(N)=O
broken P3–H4; formed C1–H4, C2–P3
barrier 70.5 kcal/mol, reaction energy -27.8 kcal/mol

* * *

C[C:1]1=[C:2](N)C1O.O=C(F)SC[PH2:3]>>C[C@@H:1]1[C@H](O)[C@@:2]1(N)[PH:3]CSC(=O)F
broken P3–H4; formed C1–H4, C2–P3
barrier 37.7 kcal/mol, reaction energy -39.4 kcal/mol

CC1=C([NH2:1])C1O.O=[C:2](F)[S:3]CP>>CC1=C([NH:1][C:2](=O)F)C1O.PC[SH:3]
broken N1–H4, C2–S3; formed N1–C2, H4–S3
barrier 46.4 kcal/mol, reaction energy -4.6 kcal/mol

* * *

CCC(C)[C:1](C)(/C(C)=C\[OH:3])[CH3:2]>>CCC(C)/[C:1](C)=C(/C)C=[O:3].[CH4:2]
broken C1–C2, O3–H4; formed C2–H4
barrier 63.2 kcal/mol, reaction energy 4.3 kcal/mol